Computed reactions and their energies (electronic energies, gas phase; ±3 kJ/mol)

{"reactant": "C=C1C(C)=CC(Cl)N=C1C", "reactions_kj_mol": [{"product": "Cc1ccnc(C)c1CCl", "reaction_energy": -103, "type": "[1,5] shift of a group"}, {"product": "Cc1cc(Cl)nc(C)c1C", "reaction_energy": -115, "type": "[1,5] hydrogen shift"}]}